Calculated reactions, lowest barriers found (gas phase, no zero-point energy; reactants and products apart)

From C1=CONC=N1.OC1CCON1
1. O[C@H]1CCON1[C@H]1N=CCON1; barrier 164 ± 4 kJ/mol, energy change -91 ± 4 kJ/mol  (addition)

From CNN=C=CP.O=C(O)OCS
1. CNN/C(=C\P)OC(=O)OCS; barrier 73 ± 4 kJ/mol, energy change -60 ± 4 kJ/mol  (addition)
2. CNN/C(=C/P)SCOC(=O)O; barrier 158 ± 4 kJ/mol, energy change -102 ± 4 kJ/mol  (addition)
3. CN(N=C=CP)C(=O)O.OCS; barrier 168 ± 4 kJ/mol, energy change +1 ± 4 kJ/mol

From C=C=C(C)N=C(C)C
1. C=C/C(C)=N\C(=C)C; barrier 130 ± 2 kJ/mol, energy change -55 ± 2 kJ/mol  ([1,5] hydrogen shift)
2. C=C1C(C)=NC1(C)C; barrier 138 ± 2 kJ/mol, energy change -48 ± 2 kJ/mol  (ring closure (ring of 4))
3. C#C/C(C)=N\C(C)C; barrier 178 ± 2 kJ/mol, energy change +7 ± 2 kJ/mol  ([1,5] hydrogen shift)

From CO[C@H](C=O)[C@H](C)CC=O
1. CO[C@@H]1[C@@H](O)OC=C[C@H]1C; barrier 154 ± 2 kJ/mol, energy change -11 ± 2 kJ/mol
2. C=CCC=O.CO/C=C/O; barrier 258 ± 2 kJ/mol, energy change +153 ± 2 kJ/mol
3. CO[C@H]1[C@H](C)CC(=O)[C@H]1O; barrier 280 ± 9 kJ/mol, energy change -59 ± 2 kJ/mol
4. C/C(=C/C=O)CC=O.CO; barrier 304 ± 2 kJ/mol, energy change +50 ± 2 kJ/mol  (loss of methanol)